Calculated relative energies of isomers, kcal/mol (electronic energies, gas phase; best shapes found)

CN1CC2OCON1O2  0
CN(CC1CO1)[N+](=O)[O-]  6 ± 1
C=COCO/[N+]([O-])=N/C  10 ± 1
C/N=[N+](\[O-])OCC1CO1  19 ± 1
CO/[N+]([O-])=N/CC1CO1  19 ± 1
CN1CC2CO[N+]1([O-])O2  29 ± 1

---

CC1=CCOC1=O  0
Cc1ccoc1O  16 ± 1
CC(=C=O)CC=O  29 ± 1
CC(=C=O)/C=C\O  34 ± 1
C=CC1(C)OC1=O  37 ± 1

---

CC12CSCC=C1NCO2  0
CC1=C(NCO)C=CSC1  4 ± 1
C=C1CSCC=C1NCO  7 ± 1
C=C1CSCC/C1=N/CO  9 ± 1
C=CC(NCO)C(=C)C=S  32 ± 1

---

C=C=C(C)C(C)[SiH2]/N=C/S  0
C=C1C(=C)[C@@](C)([SiH3])N[C@@H]1S  3 ± 1
C=C=C(C)C(C)([SiH3])NC=S  16 ± 1
C=C=C(C)C(C)([SiH3])/N=C/S  25 ± 1
CC#CCC(S)/N=C(\C)[SiH3]  26 ± 1

---

CC1(C(=O)C=O)CSC1  0
CC(C)(C=S)C(=O)C=O  1 ± 1
CC1(/C([O-])=C\O)C=[S+]C1  51 ± 2

---

CC1=CC(=N)OC1=O  0
CC1=CNC(=O)C1=O  8 ± 1
CC(=C=O)C1NC1=O  57 ± 1